Calculated start, saddle point and product (electronic energies, gas phase; machine-learned potential, ±1.2 kcal/mol)

C[C@@H]1C[C@]2(C)CC[C@@H]2OO1 → C=C(C)CCC=O.CC=O (loss of acetaldehyde)

24
reactant, positions in Å
C 0.80 2.76 0.59
C -0.20 1.70 0.21
C 0.07 0.36 0.91
C -0.44 -0.80 0.07
C -1.95 -0.92 0.09
C 0.37 -2.11 0.29
C 1.27 -1.74 -0.92
C 0.24 -0.68 -1.32
O 0.82 0.59 -1.54
O -0.25 1.52 -1.21
H 0.81 2.90 1.67
H 1.80 2.45 0.27
H 0.56 3.71 0.12
H -1.22 2.03 0.43
H -0.39 0.36 1.90
H 1.15 0.26 1.05
H -2.30 -1.17 1.10
H -2.42 0.01 -0.22
H -2.28 -1.71 -0.59
H 0.86 -2.22 1.25
H -0.24 -2.99 0.10
H 2.20 -1.27 -0.62
H 1.47 -2.52 -1.64
H -0.42 -0.95 -2.15

24
transition state, 38.1 kcal/mol above the reactant
C 0.31 2.95 1.01
C -0.48 1.79 0.42
C 0.04 0.43 0.94
C -0.20 -0.75 0.04
C -1.63 -1.00 -0.35
C 0.60 -2.02 0.31
C 1.07 -2.13 -1.15
C 0.77 -0.65 -1.46
O 1.69 0.21 -1.23
O -0.58 1.87 -0.95
H 0.34 2.89 2.09
H 1.33 2.89 0.63
H -0.12 3.90 0.70
H -1.55 1.89 0.71
H -0.43 0.23 1.91
H 1.11 0.52 1.11
H -2.21 -1.26 0.55
H -2.08 -0.13 -0.82
H -1.71 -1.84 -1.04
H 1.44 -1.81 0.99
H 0.02 -2.85 0.71
H 2.11 -2.39 -1.30
H 0.44 -2.79 -1.73
H 0.06 -0.42 -2.26

24
product, -46.8 kcal/mol relative to the reactant
C -0.06 2.84 0.19
C -1.09 1.87 -0.30
C 0.15 -0.40 1.92
C -0.18 -1.19 0.89
C -1.61 -1.51 0.57
C 0.87 -1.81 0.00
C 0.90 -1.24 -1.41
C 1.58 0.10 -1.50
O 2.19 0.62 -0.60
O -1.04 1.30 -1.37
H 0.23 2.56 1.20
H 0.81 2.84 -0.46
H -0.51 3.83 0.24
H -1.95 1.70 0.37
H -0.60 0.02 2.56
H 1.19 -0.17 2.13
H -2.29 -1.06 1.29
H -1.88 -1.15 -0.43
H -1.77 -2.59 0.58
H 1.85 -1.69 0.46
H 0.66 -2.89 -0.07
H 1.44 -1.90 -2.09
H -0.10 -1.13 -1.84
H 1.52 0.59 -2.49

Bond lengths, start to saddle to product (Å; atoms in order): C2–C3 1.53, 1.54, 3.42; C4–C8 1.55, 1.79, 3.24; O9–O10 1.46, 2.82, 3.40